Easiest reactions found, calculated (electronic energies, gas phase; relative to separate molecules; machine-learned potential, ±0.8 kcal/mol)

Start: Nc1ccccc1.O=C/C=C/O
1. N=C1C=CC=C[C@H]1[C@@H](O)/C=C/O; barrier 38.5 kcal/mol; energy change +16.1 kcal/mol  (addition)
2. NC1=CC=CCC1C(C=O)C=O; barrier 41.3 kcal/mol; energy change +7.0 kcal/mol  (addition)
3. Nc1cccc(C(O)/C=C\O)c1; barrier 43.6 kcal/mol; energy change -8.8 kcal/mol  (addition)
4. N=C1C=CC=C[C@H]1[C@H](C=O)CO; barrier 53.5 kcal/mol; energy change +9.6 kcal/mol  (addition)
5. NC1=CC=C[C@H]([C@H](O)C=C=O)C1; barrier 63.9 kcal/mol; energy change +14.2 kcal/mol  (addition)
6. NC1=C[C@H]([C@H](O)C=C=O)CC=C1; barrier 65.5 kcal/mol; energy change +16.0 kcal/mol  (addition)

Start: Nc1ccccc1.O=C/C=C\C(=O)O
1. NC1=C[C@H]2C=C[C@@H]1[C@@H](C=O)[C@H]2C(=O)O; barrier 28.9 kcal/mol; energy change -0.3 kcal/mol  ([4+2] cycloaddition)